Isomers by computed energy, eV (gas phase, no zero-point energy; best shapes found; ±0.02 eV)

CO/C(=C/O)C(N)=O  0.00
CO/C(C=O)=C(/N)O  0.01
CO/C(=C/O)C(=N)O  0.26
COC1=COC1(N)O  1.48
CO/C(=C\[O-])C(=N)[OH2+]  2.61